Computed reactions, easiest found (gas phase, no zero-point energy; from a machine-learned potential, ±0.5 kcal/mol)

From F[C@@]1(Cl)[C@H]2CN21

| product | barrier (kcal/mol) | reaction energy (kcal/mol) |
|---|---|---|
| C=C/N=C(\F)Cl | 38 | -31 |
| FC1=NCC1Cl | 41 | -26 |
| C=N/C=C(/F)Cl | 41 | -21 |
| FC1CN=C1Cl | 65 | -21 |